Isomers by computed energy, eV (gas phase, no zero-point energy; best shapes found; ±0.03 eV)

C#CC(C=N)C/C=C\C(F)F < C#C/C=C/NC(C=C)C(F)F < C#CC/C=N/C(C=C)C(F)F < C#CC/C=[NH+]\[C-](C=C)C(F)F
0.00, 0.10, 0.15, 1.19

FCC1CCCNC1 < CC1(CF)CCNC1 < C=NCC(C)(C)CF < C=NCCC(C)CF
0.00, 0.09, 0.54, 0.66

C=CC(N)N/C=C\C(C)=O < CC(=O)C(C=N)C/C=C/N < CC(=O)C(C=N)C/C=C\N
0.00, 0.09, 0.13

BrC1=NCSNNC1 < NN/C=C(Br)\N=C/S ≈ NNC/C(Br)=N\C=S < NN/C=C(Br)/N=C\S
0.00, 0.06, 0.06, 0.14

CS[C@](C)(F)[C@H](C)S < CS[C@H](C)[C@](C)(F)S < CSC(F)(S)C(C)C
0.00, 0.01, 0.10

C=C(C)[C@H]1N=CC[C@H]1C < C=C[C@H]1N[C@H](C)CC1=C < C=C(C)/C=C/CCC=N < C=CNC(C=C)C(=C)C < C=CC1N(C=C)C1(C)C
0.00, 0.43, 0.53, 1.04, 1.36

CC(=O)C[C@H]1C=N[C@@H](B(O)O)CC1 < CC(=O)C[C@H]1C=N[C@H](B(O)O)[C@H]1C < CC(=O)CC(C=N)C/C=C/B(O)O < C=CC(N/C=C/CC(C)=O)B(O)O
0.00, 0.09, 0.77, 1.15

C=C=C1CCCC1(C)CN[SiH3] < C=C=C1CCN([SiH3])CC1(C)C < C=C1CC=C1C(C)(C)CN[SiH3] < C=C=C(C=C)C(C)(C)CN[SiH3]
0.00, 0.04, 0.44, 0.77

COC([S-])C(F)F < CSC([O-])C(F)F < CS[C@H](F)[C@H]([O-])F < FC(F)[CH-]OCS < CSO[CH-]C(F)F
0.00, 0.01, 0.03, 2.04, 2.37

C(=C1/CCCN1)/C1CC1 < C=CCC(C=N)C1CC1 < C=CCN/C=C/C1CC1 < CC1CN1/C=C/C1CC1 < C=[C-]C[NH2+]/C=C/C1CC1
0.00, 0.53, 0.84, 1.22, 4.11